Loss of methylamine, calculated (gas phase, electronic energies; closed-shell steps only; machine-learned potential, ±0.03 eV)

(barrier; eV)
- B[C@H]1C(=O)OC(=O)[C@@H]1CN → BC1=CC(=O)OC1=O.CN: 3.33
- CC/C(O)=C(/C=O)SNC → C/C=C(/O)C(=S)C=O.CN: 2.25
- CC(C)(COCN)OCF → CC(C)(C=O)OCF.CN: 2.85
- CN[C@](O)(F)[C@H](OC)ON → CN.COC(ON)C(=O)F: 1.52
- CCC(C)(Cl)NC → C=C(Cl)CC.CN: 3.39
- CNC(C)C=C=N → C/C=C\C#N.CN: 1.49